Calculated reactions, lowest barriers found (gas phase, no zero-point energy; reactants and products apart; from a machine-learned potential, ±0.7 kcal/mol)

CC(O)(F)SS.C[C@H]1O[Si@@H]1Br
  C[C@@H](O)[Si@@H](Br)O[C@](C)(F)SS   Ea = 12 kcal/mol, energy change -40 kcal/mol
  CC(=O)SS.C[C@H]1O[Si@@H]1Br.F   Ea = 31 kcal/mol, energy change +4 kcal/mol

* * *

CC/C(=C\CC(=N)O)OC
  CC/C(=C\CC(N)=O)OC   Ea = 36 kcal/mol, energy change -9 kcal/mol
  CCC1(OC)CCC(=N)O1   Ea = 49 kcal/mol, energy change -11 kcal/mol
  C=CC(CC)OC.N=C=O   Ea = 56 kcal/mol, energy change +12 kcal/mol

* * *

C/C=C\C=C(/S)OC
  CC/C=C\C(=S)OC   Ea = 24 kcal/mol, energy change -13 kcal/mol
  C/C=C\C=C=S.CO   Ea = 37 kcal/mol, energy change +18 kcal/mol

* * *

CSC1(C)CNC(F)=CCO1
  C=C[C@]1(F)NC[C@@](C)(SC)O1   Ea = 55 kcal/mol, energy change -9 kcal/mol
  CSC1(C)CN=C=CCO1.F   Ea = 67 kcal/mol, energy change +39 kcal/mol
  C=C(CN/C(F)=C\CO)SC   Ea = 71 kcal/mol, energy change +14 kcal/mol
  C[C@]12CN[C@](F)(CCO1)CS2   Ea = 75 kcal/mol, energy change -18 kcal/mol

* * *

C=CN1C=C1C.CC1C=C1O
  C=C[NH+]1[C-](C)C1C1C(=O)C1C   Ea = 11 kcal/mol, energy change -32 kcal/mol
  CC1=CN1[C@H](C)[C@H]1C(=O)[C@H]1C   Ea = 25 kcal/mol, energy change -49 kcal/mol

* * *

C/C=N\C(O)OCO
  CC/N=C/O.O=CO   Ea = 38 kcal/mol, energy change -13 kcal/mol
  C=O.CC(O)/N=C/O   Ea = 48 kcal/mol, energy change +9 kcal/mol
  C/C=N\C(O)O.C=O   Ea = 50 kcal/mol, energy change +16 kcal/mol